Calculated barriers (gas phase, no zero-point energy; ±0.6 kcal/mol)

# CC1=C=NC(C)=NN1

| product | barrier (kcal/mol) |
|---|---|
| CC#N.CC(=N)C#N | 19.6 |
| CC#C/N=C(/C)N=N | 31.8 |
| CC1=C=NC(C)=[NH+][N-]1 | 58.4 |